Isomers by computed energy, kcal/mol (electronic energies, gas phase; best shapes found; machine-learned potential)

CCC1(F)COCN1  0.0
C=NC(F)(CC)CO  6.5 ± 0.6
CC/C(F)=N/COC  11.2 ± 0.6
C/C=C(\F)COCN  18.9 ± 0.6

---

O=C(Cl)C1CC=NN1  0.0
O/C(Cl)=C1\CC=NN1  16.5 ± 0.6
Cl[C@@H]1O[C@@H]2C[C@H]1N=N2  19.0 ± 0.6
C=C/N=[NH+]/C=C(\[O-])Cl  27.8 ± 0.6
C=C/N=[NH+]/C=C(/[O-])Cl  28.4 ± 0.6
O=C(Cl)C1C[C]NN1  37.2 ± 0.6
O=C(Cl)C1C=C[N-][NH2+]1  37.9 ± 0.6
O[C@@]1(Cl)[C@@H]2C[C@H]1N=N2  39.6 ± 0.6

---

CC1=C(N)COC1CCl  0.0
CC(/C=C/Cl)=C(\N)CO  9.6 ± 0.6
C/C(=C\CCl)C(=[NH2+])C[O-]  52.5 ± 0.7

---

C=C(C)/C(CC)=C(\C)Cl  0.0
CCC1=C(C)CC1(C)Cl  1.6 ± 0.6
C=C(Cl)C(CC)=C(C)C  1.9 ± 0.6

---

C/C=C1/CC/C1=N\C  0.0
C=CC(=C=NC)CC  4.1 ± 0.6
C=CCCC=C=NC  10.2 ± 0.6
CN=C=C1CCC1C  13.2 ± 0.6
C=NC#CC(C)CC  16.6 ± 0.6
C=CCCC#CNC  23.2 ± 0.6

---

CC1=CSCO[SiH](O)N1N  0.0
C[C@@]12CSCO[Si@H](O)N1N2  13.0 ± 0.7
CC1=[N+](N)[SiH]([O-])OCSC1  17.8 ± 0.7
C=C(NN)[C@@H]1SCO[Si@@H]1O  19.1 ± 0.7
C/C(=C/SC=O)N(N)[SiH2]O  41.3 ± 0.7

---

N#CC1CCC(=S)/C1=C/N  0.0
N=CC1=C(C=N)C(=S)CC1  16.9 ± 0.7
N#C[C@@H]1CCC2=C1[C@@H](N)S2  23.9 ± 0.7
N#C/C=C/CC(S)=C=CN  45.6 ± 0.7

---

O=C(O)CC=C=CO  0.0
O=C=C[C@@H]1C[C@@H](O)O1  11.6 ± 0.3
O=C=C=CCC(O)O  17.2 ± 0.4
O=CCC(O)C#CO  32.1 ± 0.3
OC#C[C@@H]1C[C@@H](O)O1  44.0 ± 0.3

---

[NH-]/C(=C\CO)C1=CN=[NH+]C1  0.0
N=C(CCO)C1=C=NNC1  12.3 ± 2.1
N=C(CC[O-])C1=CN=[NH+]C1  13.7 ± 2.1

---

C=C(N)BC1=CCPC1  0.0
N=CCBC1=CCPC1  3.2 ± 0.6
NC1CB1C1=CCPC1  20.5 ± 0.6